Loss of dimethylamine: 6 computed examples (electronic energies, gas phase; products apart; closed-shell steps only; ±0.03 eV)

(reaction energy; eV)
CCCC(N)(O)N(C)C | CCCC(=N)O.CNC | +0.29
CN(C)C(C)(N)O | CC(=N)O.CNC | +0.43
CN(C)C(N)(O)CC#N | CNC.N#CCC(N)=O | +0.01
CCCC(N)(O)N(C)C | CC/C=C(/N)O.CNC | +0.87
CN(C)C(C)(N)O | CC(N)=O.CNC | -0.03
CCCC(N)(O)N(C)C | CCCC(N)=O.CNC | -0.19